Lowest calculated barriers found (gas phase, electronic energies; reactants and products apart; machine-learned potential, ±3 kJ/mol)

From C=C=NC#N.NN1CC1(O)Br
1. C/C(Br)=N/C#N.NN1CC1=O; ΔE = -95 kJ/mol; activation energy 87 kJ/mol
2. CC#N.N#CNN1CC1(O)Br; ΔE = -125 kJ/mol; activation energy 184 kJ/mol

From C=C1C(C)CN(C)N1S
1. C=C1C(C)C[NH+](C)N1[S-]; ΔE = 75 kJ/mol; activation energy 121 kJ/mol
2. C=NCC(C)/C(C)=N/S; ΔE = -72 kJ/mol; activation energy 192 kJ/mol
3. C=C1[C-](C)C[NH+](C)N1S; ΔE = 241 kJ/mol; activation energy 286 kJ/mol